Isomers by computed energy, kcal/mol (electronic energies, gas phase; best shapes found; ±0.6 kcal/mol)

isomer,energy
CO[C@@]1(N)CC[C@H](C)[C@H]1C,0.0
CCC(C)CCC(=N)OC,1.8
C=CCCC(N)(CC)OC,19.2

isomer,energy
N#C/C=C/CN,0.0
NC#C/C=C/N,30.9
NC1=C=CCN1,35.5
N=C=CC1CN1,37.9
N=C=C=CCN,38.8
NC#CC1CN1,49.2

isomer,energy
CO[C@H](OC(C)=O)[C@H](C)S,0.0
CO[C@H](O)[C@H](C)SC(C)=O,1.0
CO[C@@H]1O[C@](C)(O)S[C@H]1C,2.4

isomer,energy
CCN=C(CO)CO,0.0
CCN1OCC1CO,41.4
CCN1[OH+]C[C-]1CO,127.5

isomer,energy
C=C/C(CN)=N\OCCO,0.0
C=CC1(CN)NOCCO1,0.7
C=CONC(O)(C=C)CN,6.6

isomer,energy
CCC(=S)N/C(C)=N\C,0.0
CCC(=N)S/C(C)=N\C,7.4
C=C(NC)SC(=N)CC,10.6

isomer,energy
C/C(F)=C1/CCNC1,0.0
C/C(F)=C1\CCNC1,0.0
C=NCC(=C)C(C)F,14.0
C=[NH+][CH-]C(=C)C(C)F,35.4

isomer,energy
C[C@@H]1N=C[C@H](Cl)OC1=S,0.0
CC1=C(S)OC(Cl)C=N1,1.1
CC(C=S)/N=C\C(=O)Cl,7.1
CC1[N-]C=C(Cl)OC1=[SH+],39.1

isomer,energy
C/C=C/C(=C\C=O)NN,0.0
C\C=C/C(/C=C\O)=N/N,4.1
CC=C=C(/C=C\O)NN,24.5
C#C/C(=C\C(C)O)NN,32.9
CCC1=C(NN)C1C=O,34.2
C=CC1=C(NN)C1CO,46.6

isomer,energy
C=COC(C)(N)CC,0.0
CC[C@@]1(C)N[C@H](C)O1,1.6
C=COC(C)([NH3+])[CH-]C,76.3